Lowest calculated barriers found (gas phase, no zero-point energy; relative to separate molecules; products apart, ions in contact; closed-shell steps only; from a machine-learned potential)

# N=CNC(F)Cl.O=CC(O)C=O
→ N[C@H](N[C@@H](F)Cl)O/C=C(/O)C=O: barrier 21 ± 1 kcal/mol, energy change -8 ± 1 kcal/mol
→ O=C[C@H](O)[C@@H](O)/N=C/N[C@H](F)Cl: barrier 29 ± 1 kcal/mol, energy change -18 ± 1 kcal/mol
→ N=CN([C@H](F)Cl)[C@H](O)[C@@H](O)C=O: barrier 41 ± 1 kcal/mol, energy change -15 ± 1 kcal/mol
→ O=C[C@H](O)[C@H](O)N/C=N\[C@H](F)Cl: barrier 42 ± 1 kcal/mol, energy change -14 ± 1 kcal/mol
→ N=COC(C=O)C=O.NC(F)Cl: barrier 48 ± 1 kcal/mol, energy change 4 ± 1 kcal/mol

# CNC1CO1.O/N=C1\C2CN12
→ CN(/C(=N\O)N1CC1)C1CO1: barrier 41 ± 1 kcal/mol, energy change -45 ± 1 kcal/mol

# CC1=C(C)N=C(Cl)OC(Cl)C1
→ CC1=C[C@H](Cl)O[C@@H](Cl)N=C1C: barrier 36 ± 1 kcal/mol, energy change 5 ± 1 kcal/mol
→ CC1=C[C@H](Cl)O[C@H](Cl)N=C1C: barrier 40 ± 1 kcal/mol, energy change 7 ± 1 kcal/mol
→ C/C(=N\C(=O)Cl)[C@]1(C)C[C@H]1Cl: barrier 55 ± 1 kcal/mol, energy change -1 ± 1 kcal/mol
→ C/C(=N/C(=O)Cl)[C@]1(C)C[C@@H]1Cl: barrier 57 ± 2 kcal/mol, energy change 2 ± 1 kcal/mol
→ CC1=N[C@]2(Cl)O[C@H](Cl)[C@@H]2[C@@H]1C: barrier 75 ± 1 kcal/mol, energy change 2 ± 1 kcal/mol

# C=C=NOC=C.[O-]C1=C2[S+]3OC23CN1
→ C=C=NOCCOC1=NCC23O[S+]2[C-]13: barrier 47 ± 1 kcal/mol, energy change -2 ± 1 kcal/mol

# NC1C=C(O)C1.O=NCS
→ N[C@H]1CC(=O)[C@@H]1N(O)CS: barrier 17 ± 1 kcal/mol, energy change -39 ± 1 kcal/mol
→ N[C@@H]1C[C@@](O)(O/N=C/S)C1: barrier 25 ± 1 kcal/mol, energy change -42 ± 1 kcal/mol
→ NC1=CC(O)(ONCS)C1: barrier 27 ± 1 kcal/mol, energy change -31 ± 1 kcal/mol

# BCSN(C)NC(=C)N
→ BC/[S+]=N/C.C=C([NH-])N: barrier 32 ± 2 kcal/mol, energy change 32 ± 2 kcal/mol
→ BCSN(C)[N-]C(=C)[NH3+]: barrier 49 ± 1 kcal/mol, energy change 39 ± 1 kcal/mol
→ BCSN(C)[NH2+]C(=C)[NH-]: barrier 54 ± 1 kcal/mol, energy change 43 ± 1 kcal/mol
→ BCSN(C)NC(C)=N: barrier 57 ± 1 kcal/mol, energy change -9 ± 1 kcal/mol

# CO[C@]1(Cl)OC[C@H]2C(=O)N21
→ COC1=NC(C(=O)Cl)CO1: barrier 16 ± 1 kcal/mol, energy change -40 ± 1 kcal/mol
→ C=CN=C=O.COC(=O)Cl: barrier 38 ± 1 kcal/mol, energy change -31 ± 1 kcal/mol

# CC#CCSN.CSC#CCN
→ CSC#CCN/C(C)=C\CSN: barrier 78 ± 2 kcal/mol, energy change -36 ± 1 kcal/mol
→ C/C(=C\CSN)CSC#CCN: barrier 89 ± 1 kcal/mol, energy change -37 ± 1 kcal/mol

# CCB(C)C(=O)O
→ CCB(C)O.[C-]#[O+]: barrier 14 ± 1 kcal/mol, energy change -22 ± 1 kcal/mol
→ CCC1(O)OB1C: barrier 66 ± 1 kcal/mol, energy change 5 ± 1 kcal/mol

# C/C(N)=N\PC(F)=S
→ CC(=N)NPC(F)=S: barrier 43 ± 1 kcal/mol, energy change 0 ± 1 kcal/mol
→ C/C(N)=N\P=C=S.F: barrier 53 ± 1 kcal/mol, energy change 14 ± 1 kcal/mol
→ C.N=C=NPC(F)=S: barrier 94 ± 1 kcal/mol, energy change 21 ± 1 kcal/mol

# C/C=C\COCO
→ C=CCC.O=CO: barrier 46 ± 1 kcal/mol, energy change -11 ± 1 kcal/mol
→ C/C=C\CO.C=O: barrier 48 ± 1 kcal/mol, energy change 18 ± 1 kcal/mol
→ C=CC=C.OCO: barrier 67 ± 1 kcal/mol, energy change 12 ± 1 kcal/mol
→ CC1CCOCO1: barrier 72 ± 1 kcal/mol, energy change -14 ± 1 kcal/mol

# C[C@H]1S[C@H]1CBr.ONC1CCC1
→ C[C@@H](ONC1CCC1)[C@@H](S)CBr: barrier 49 ± 1 kcal/mol, energy change -14 ± 1 kcal/mol